Computed reactant, transition state and product (electronic energies, gas phase; from a machine-learned potential, ±0.5 kcal/mol)

CC(=N)[SiH]1CCC1 → C=C(N)[SiH]1CCC1 ([1,3] hydrogen shift)

Start (Å)
C -0.0 -1.3 -2.3
C 0.6 -0.4 -1.3
N 1.4 0.5 -1.8
Si 0.2 -0.7 0.5
C 0.8 0.8 1.6
C -0.6 1.4 1.3
C -1.4 0.1 1.0
H 0.2 -2.4 -2.1
H 0.3 -1.1 -3.3
H -1.1 -1.3 -2.3
H 1.8 1.0 -1.0
H 0.5 -2.1 0.9
H 0.9 0.4 2.6
H 1.7 1.4 1.3
H -1.0 2.0 2.2
H -0.5 2.1 0.5
H -1.9 -0.3 1.9
H -2.2 0.3 0.2

Saddle point (Å), 65 kcal/mol above the start
C -0.0 -1.4 -2.4
C 0.5 -0.6 -1.3
N 1.1 0.4 -1.9
Si 0.2 -0.8 0.5
C 0.9 0.6 1.6
C -0.5 1.3 1.4
C -1.4 0.1 1.1
H -0.2 -2.5 -2.2
H 0.8 -0.3 -3.0
H -0.9 -0.9 -2.8
H 1.3 1.3 -1.4
H 0.5 -2.2 0.9
H 1.1 0.3 2.6
H 1.7 1.2 1.2
H -0.8 1.9 2.3
H -0.5 2.0 0.6
H -1.8 -0.4 2.0
H -2.2 0.2 0.4

Product (Å), +1 kcal/mol from the start
C 0.5 -1.7 -2.1
C 0.2 -0.6 -1.4
N 0.1 0.7 -2.0
Si -0.0 -0.8 0.4
C 1.0 0.3 1.5
C -0.2 1.3 1.5
C -1.3 0.4 1.2
H 0.6 -2.7 -1.7
H 0.1 0.7 -3.0
H 0.6 -1.7 -3.2
H -0.6 1.3 -1.5
H -0.1 -2.2 0.7
H 1.2 -0.1 2.5
H 2.0 0.7 1.1
H -0.3 1.9 2.4
H -0.0 2.1 0.7
H -1.8 -0.0 2.1
H -2.1 0.8 0.5

Bond lengths, start to saddle to product (Å; atoms in order): C1–H9 1.09, 1.55, 2.57; N3–H9 2.49, 1.30, 1.01


CC1(SN)CO[SiH2]C1 → CC(C=O)(C[SiH3])SN

Start (Å)
C 0.6 0.0 -1.7
C 0.0 -0.1 -0.3
S -1.8 0.1 -0.3
N -2.1 1.7 -0.7
C 0.7 0.8 0.6
O 0.4 0.5 2.0
Si 0.1 -1.2 2.1
C 0.2 -1.5 0.3
H 0.1 -0.7 -2.4
H 1.7 -0.2 -1.7
H 0.5 1.0 -2.1
H -1.8 2.0 -1.6
H -1.8 2.4 0.0
H 1.8 0.8 0.5
H 0.4 1.9 0.5
H 1.2 -1.9 2.9
H -1.2 -1.4 2.8
H 1.2 -1.9 -0.0
H -0.6 -2.2 -0.1

Saddle point (Å), 82 kcal/mol above the start
C 0.8 -0.0 -1.3
C -0.3 -0.1 -0.3
S -1.9 0.4 -1.0
N -1.7 2.0 -1.5
C 0.0 0.8 0.9
O -0.7 0.5 2.0
Si 0.6 -1.1 1.8
C -0.4 -1.5 0.3
H 0.6 -0.7 -2.2
H 1.8 -0.4 -0.9
H 1.0 1.0 -1.7
H -1.1 2.1 -2.2
H -1.6 2.6 -0.7
H 1.4 0.2 1.2
H 0.4 1.8 0.8
H 1.9 -1.9 1.7
H 0.3 -1.3 3.3
H -0.0 -2.3 -0.3
H -1.5 -1.7 0.6

Product (Å), +36 kcal/mol from the start
C 0.9 0.4 -1.0
C -0.3 0.1 -0.1
S -1.9 0.2 -1.1
N -1.8 1.6 -2.0
C -0.4 1.2 0.9
O -0.4 0.9 2.1
Si 1.0 -1.6 1.8
C -0.3 -1.3 0.4
H 0.9 -0.3 -1.9
H 1.8 0.3 -0.5
H 0.9 1.4 -1.4
H -1.1 1.6 -2.8
H -1.9 2.5 -1.5
H 2.1 -0.6 1.8
H -0.5 2.2 0.6
H 1.6 -3.0 1.5
H 0.3 -1.7 3.1
H -0.1 -2.0 -0.4
H -1.3 -1.5 0.9

Bond lengths, start to saddle to product (Å; atoms in order): C5–H14 1.10, 1.47, 3.17; O6–Si7 1.65, 2.07, 2.90; Si7–H14 3.07, 1.64, 1.48